Isomers by computed energy, kJ/mol (electronic energies, gas phase; best shapes found; ±2 kJ/mol)

C=CC1=NC=CC1C  0
C=C=C1N=CCC1C  65
C#CC1=NCCC1C  70
C=C1CC2CCN=C12  91
C#C[C-]1[NH+]=CCC1C  199

---

N#CC[C@H]1OC(=O)C[C@H]1F  0
N#CCCOC(=O)/C=C\F  81
N=C=CCOC(=O)/C=C\F  187

---

C=N/C=C(/F)OCC  0
CCOC(F)=C=NC  79
CN[C]C1(F)CCO1  107

---

CC1CC(=O)C=N1  0
C=NC1CC(=O)C1  107
OC1=CN2CC2C1  137
O[C@@]12C=N[C@@H](C1)C2  147